Addition, calculated (gas phase, electronic energies; relative to separate molecules; closed-shell steps only)

barrier, reaction energy in kcal/mol
N/C(S)=C1\CO1.OC1C=C(Br)C1 → NC(=S)[C@@]1([C@]2(Br)C[C@H](O)C2)CO1: 13.1 ± 0.9, -62.5 ± 0.8
N=C(CS)CCl.O=C[SiH2]Cl → OC(N/C(=C/S)CCl)[SiH2]Cl: 16.9 ± 0.7, -14.8 ± 0.7
CN(S)C#CN.NC(=S)SSS → CN(S)C(=C=N)C(N)(S)SSS: 26.1 ± 0.8, -16.1 ± 0.8
C/C(N)=C(\C)P.C=C([SiH3])CO → CC(=N)[C@@](C)(P)C[C@H]([SiH3])CO: 36.0 ± 0.8, -19.6 ± 0.8
CNC(=O)S.NNC(N)=S → CN(C(=O)S)C(N)(S)NN: 37.9 ± 0.7, 10.3 ± 0.7
C=C=C1CC1Cl.CCNC(F)=S → C=C[C@@]1(S/C(F)=N\CC)C[C@H]1Cl: 40.5 ± 0.9, -30.5 ± 0.8
CC/C=C/Cl.S=C=NC1CC1 → C/C=C/C(Cl)S/C=N\C1CC1: 40.7 ± 0.8, -2.5 ± 0.8
C=C=C=CS.OC(F)(F)S → C=C/C(=C/S)SC(O)(F)F: 42.2 ± 2.1, -46.1 ± 0.7
CON=C=CCl.O=COC1CC1 → CON(C#CCl)C(O)OC1CC1: 43.6 ± 0.9, 16.2 ± 0.8
COCCS.N#CCN=C=O → COCCSC(=N)CN=C=O: 48.8 ± 0.8, -14.5 ± 0.8
C=C/N=N/N.O[C@@]12C[C@@H]1NN2 → C/C=N\N(N)[C@@H]1[C@@H]2NN[C@@]21O: 53.9 ± 0.8, 0.4 ± 0.8
C=C(F)C(=O)S.C[C@@H]1C[C@@H](C)S1 → C[C@@H]1C[C@](C)(C/C(F)=C(\O)S)S1: 58.4 ± 0.8, -10.7 ± 0.8
C=C(C)C(O)S.NC1=C2CC2S1 → C[C@@H](CNC1=C2C[C@@H]2S1)[C@@H](O)S: 61.7 ± 0.8, -15.2 ± 0.8
NO.S=C=S → ONSC=S: 65.9 ± 2.0, 17.2 ± 0.3
CC1(C=N)N=N1.O=C1N=CC1Br → CC1(C(=N)[C@@H]2N=C(O)[C@H]2Br)N=N1: 78.8 ± 2.2, -24.5 ± 0.8